Calculated relative energies of isomers, kcal/mol (electronic energies, gas phase; best shapes found; from a machine-learned potential, ±0.7 kcal/mol)

NC1=C2C(=NON2N)CC1  0.0
C=C(N)/C(=N\N)C(=C)N=O  7.1
C=C(N=O)/C(N=N)=C(/C)N  11.7